Calculated reactions (gas phase, electronic energies; reactants and products apart; ±3 kJ/mol)

C=C(CC)[CH:1]([OH:2])[Br:3]>>C=C(CC)[CH:1]=[O:2].[BrH:3]
broken C1–Br3, O2–H4; formed Br3–H4
activation energy 98 kJ/mol, energy change 36 kJ/mol

CCC(=[CH2:1])[CH:2](O)[Br:3]>>CC/C([CH2:1][Br:3])=[CH:2]\O
broken C2–Br3; formed C1–Br3
activation energy 143 kJ/mol, energy change -5 kJ/mol

CC[C:2](=[CH2:1])[CH:3](O)[Br:4]>>CC[C@@:2]1([Br:4])[CH2:1][C@H:3]1O
broken C3–Br4; formed C1–C3, C2–Br4
activation energy 202 kJ/mol, energy change 44 kJ/mol

CC[C:2](C(Br)[OH:3])=[CH2:1]>>CC[C@:2]1([CH3:1])[C@H](Br)[O:3]1
broken O3–H4; formed C1–H4, C2–O3
activation energy 276 kJ/mol, energy change 40 kJ/mol

---

CC/C(C)=[C:1](/[OH:2])[N:3]1CC1>>C1C[NH:3]1.CCC(C)=[C:1]=[O:2]
broken C1–N3, O2–H4; formed N3–H4
activation energy 159 kJ/mol, energy change 70 kJ/mol

C/C(=C(\O)[N:2]1C[CH2:3]1)[CH2:1]C>>CC(/C(O)=[N:2]/C[CH3:3])=[CH:1]/C
broken C1–H4, N2–C3; formed C3–H4
activation energy 246 kJ/mol, energy change -109 kJ/mol

---

C/C([OH:3])=[C:4](/P)Br.F/C(Br)=C\[CH:2]=[CH2:1]>>CC(=[O:3])[C:4](P)(Br)[CH2:1][CH2:2]/C=C(\F)Br
broken O3–H5; formed C1–C4, C2–H5
activation energy 127 kJ/mol, energy change -115 kJ/mol

C/[C:3](O)=[C:4](/P)Br.F/[C:2](Br)=C\C=[CH2:1]>>C[C@:3]1(O)[CH2:1]C=C[C@:2](F)(Br)[C@:4]1(P)Br
formed C1–C3, C2–C4
activation energy 134 kJ/mol, energy change -154 kJ/mol

---

CC(=O)C(O)[OH:3].N[C@@H]1O[C@H]1[C:2]#[CH:1]>>CC(=O)[C@H](O)[O:3][C:2]([C@@H]1O[C@H]1N)=[CH2:1]
broken O3–H4; formed C1–H4, C2–O3
activation energy 210 kJ/mol, energy change -140 kJ/mol

CC(=O)C(O)[OH:3].N[C@@H]1O[C@H]1[C:2]#[CH:1]>>CC(=O)[C@H](O)[O:3]/[CH:1]=[CH:2]/[C@@H]1O[C@H]1N
broken O3–H4; formed C1–O3, C2–H4
activation energy 216 kJ/mol, energy change -134 kJ/mol

CC(=O)C(O)[OH:3].N[C@@H]1O[C@H]1[C:2]#[CH:1]>>CC(=O)[C@@H](O)[O:3][C:2]([C@@H]1O[C@H]1N)=[CH2:1]
broken O3–H4; formed C1–H4, C2–O3
activation energy 227 kJ/mol, energy change -136 kJ/mol